[4+2] cycloaddition, calculated (gas phase, no zero-point energy; relative to separate molecules; closed-shell steps only; machine-learned potential)

(barrier, reaction energy; kcal/mol)
CSC#N.Oc1ccccc1 → CSC1=N[C@@]2(O)C=C[C@@H]1C=C2: 37.9 ± 0.8, +15.5 ± 0.8
C=CC=C.N#COc1ccccc1 → C=C[C@H]1C[C@@H]2C=C[C@H]1C=C2OC#N: 36.6 ± 0.9, +4.3 ± 0.9
C=COC.N#Cc1ccc(F)cc1 → CO[C@H]1C[C@H]2C=C(F)C=CC2=C=N1: 50.7 ± 0.9, +41.8 ± 1.0
N#Cc1ccco1.c1cc[nH]c1 → C1=N[C@H]2C=CN[C@H]2[C@H]2C=COC=12: 64.3 ± 0.8, +56.9 ± 0.9
C=P.N#Cc1ccc(F)cc1 → FC1=CC2CPN=C=C2C=C1: 34.6 ± 0.8, +21.8 ± 0.8
C=CN(C)C.CC(=O)C#N → CC1=C=NCC(N(C)C)O1: 49.2 ± 0.7, +33.4 ± 0.7
N#CCC(=O)O.c1ccoc1 → O=C(O)CC1=N[C@H]2C=C[C@@H]1O2: 32.3 ± 0.8, +11.0 ± 0.8
C1=CCC=C1.N#CN → NC1=N[C@H]2C=C[C@@H]1C2: 24.0 ± 0.6, -12.4 ± 0.6
N#CN.Oc1ccccc1 → NC1=N[C@H]2C=C[C@@H]1C(O)=C2: 45.2 ± 0.7, +16.0 ± 0.7
COc1ccc(C#N)cc1.c1ccoc1 → COC1=C[C@H]2C(=C=N[C@@H]3C=CO[C@@H]32)C=C1: 64.0 ± 1.1, +54.5 ± 1.1
C1=CCC=C1.N#Cc1ccc(Cl)cc1 → N#CC1=C[C@H]2C(Cl)=C[C@@H]1[C@H]1C=CC[C@H]12: 30.1 ± 1.0, +0.1 ± 1.0
C=C/C=C/OC.Cc1ccc(C#N)cc1 → COC1C=CCN=C1c1ccc(C)cc1: 33.7 ± 1.1, -15.4 ± 1.1
CC#CC#N.c1ccoc1 → CC#CC1=N[C@H]2C=C[C@@H]1O2: 34.4 ± 0.7, +15.0 ± 0.7
N#COc1ccccc1.c1ccoc1 → N#COC1=C[C@H]2C=C[C@@H]1[C@H]1C=CO[C@@H]21: 39.7 ± 1.0, +14.2 ± 1.0
C=CC(=C)OC.N#Cc1ccncc1 → C=C(OC)[C@H]1C[C@H]2C=NC=CC2=C=N1: 52.1 ± 1.0, +42.1 ± 1.0
C=C(CC)CS.CC1=CNC1=O → CC[C@]1(CS)C[C@@H]2NC(=C2C)O1: 46.9 ± 0.9, +34.3 ± 0.9
C=CC=C.N#CC(F)(F)F → FC(F)(F)C1=NCC=CC1: 20.4 ± 0.7, -35.4 ± 0.7
N#Cc1ccco1.c1ccoc1 → N#C[C@]12C=C[C@H](O1)[C@@H]1C=CO[C@@H]12: 32.4 ± 0.8, +4.5 ± 0.8
COC(=O)C#N.Nc1ccccc1 → COC(=O)C1=N[C@@H]2C=C[C@@]1(N)C=C2: 39.9 ± 1.0, +21.4 ± 0.9
C=CC#N.C=P → C1=CCCPN=1: 22.7 ± 0.4, -3.9 ± 0.4
C=CN(C)C.COC(=O)C#N → COC1=C=NC(N(C)C)CO1: 66.0 ± 0.8, +50.3 ± 0.8
C#N.c1cc[nH]c1 → C1=C[C@H]2N=C[C@@H]1N2: 36.8 ± 0.5, +22.8 ± 0.5
N#Cc1ccco1.c1ccoc1 → N#C[C@]12C=C[C@H](O1)[C@H]1C=CO[C@H]12: 31.7 ± 0.8, +5.1 ± 0.8
COC(=O)C#N.c1ccncc1 → COC(=O)C1=N[C@H]2C=C[C@@H]1N=C2: 35.9 ± 0.9, +9.9 ± 0.8
C=CC(=C)C.CC(=O)NC#N → CC(=O)NC1=NCC(C)=CC1: 30.1 ± 0.8, -28.7 ± 0.8